Easiest reactions found, calculated (electronic energies, gas phase; relative to separate molecules; from a machine-learned potential, ±2 kJ/mol)

C#[N+][O-].C=C(C)SC
* CSC1(C)CC=NO1, Ea = 51 kJ/mol   reaction energy -191 kJ/mol  ([3+2] cycloaddition)